Loss of formic acid: 7 computed examples (electronic energies, gas phase; products apart; closed-shell steps only; machine-learned potential, ±2 kJ/mol)

(barrier, reaction energy; kJ/mol)
CC(C=C=N)(CO)OCO | C/C(=C\C=N)CO.O=CO | 194 | -69
O/N=C\CC(O)O | C=C[N-][OH2+].O=CO | 237 | +272
C=C(OC)N(O)C=O | COC1=NC1.O=CO | 248 | -4
CC/C(C)=C(/CC)OC=O | CC=C=C(C)CC.O=CO | 253 | +105
O/N=C\CC(O)O | C/C=N\O.O=CO | 304 | +5
C=CN(C)C(O)OC | CC/C=N/C.O=CO | 325 | -54
CC#C[SiH2]C(C)C(O)O | CC#C[SiH2]CC.O=CO | 333 | +10